Isomers, calculated energies in kcal/mol (electronic energies, gas phase; best shapes found)

C=C(CC)C(/C=N/CO)[SiH2]F < CC[C@@]1(C)[C@@H](/N=C/O)[C@]1(F)[SiH3] < C=C(CC)C(F)([SiH3])/C=N/CO
0.0, 52.6 ± 0.8, 56.4 ± 0.8

C=C1C=NC1F < C=C=C/C=N/F < C=C1[C@@H]2[C@H]1N2F
0.0, 36.3 ± 0.4, 78.4 ± 0.4

C=CC1=NC1C(C)(C)C < C/C=C1N=C\1C(C)(C)C < C/C=C1/NC12CC2(C)C < C=CC1=C(C(C)(C)C)N1
0.0, 7.3 ± 0.7, 20.3 ± 0.7, 28.5 ± 0.7

CCC1CCNSS1 < CCC(S)C/C=N/S < CCC1CC[NH+]([S-])S1 < CCC(S)CCN=S
0.0, 21.2 ± 2.1, 34.4 ± 2.1, 37.9 ± 2.1

CC1=C(CO)CC=C1N < C=C1C(CO)=C(C)C1N < CC1=C(N)[C@@H]2C[C@]12CO < C[C@@]12OC[C@@]13C[C@H]3[C@H]2N
0.0, 29.5 ± 0.6, 43.5 ± 0.6, 56.6 ± 0.6

C[C@H](F)[C@](C)(O)CCPO < CC[C@@](C)(O)[C@](C)(F)PO < CC(C)(CO)C(C)(F)PO
0.0, 2.5 ± 0.7, 7.8 ± 0.7

CCCCC(CN)C(=O)Br < CCCC/C(CN)=C(/O)Br < CCCC[C@@H]1CN[C@]1(O)Br
0.0, 14.7 ± 0.7, 18.4 ± 0.7

CC[C@@]1(F)CC[C@H](CBr)C1 < CC[C@@]1(F)CC[C@H](Br)[C@@H]1C < C=CC(F)(CC)CCCBr < C[C@@H]1CC[C@]1(F)CCCBr
0.0, 1.7 ± 0.7, 19.6 ± 0.7, 19.8 ± 0.7

CB(N)CC(C)C < CC(C)CCBN < CCC(C)CBN
0.0, 10.3 ± 0.5, 10.9 ± 0.5

O=C1NCCCC1=S < N=CCCC(=S)C=O < O=C=C1CCCNS1 < C=NSC(=C=O)CC < C=CCC(=C=O)SN < O=C=CCCCN=S < C=CCNSC#CO
0.0, 25.6 ± 0.6, 28.5 ± 0.6, 36.8 ± 0.6, 38.2 ± 0.6, 56.0 ± 2.1, 76.1 ± 0.6